Lowest calculated barriers found (electronic energies, gas phase; reactants and products apart; ±0.6 kcal/mol)

Reactant: CN(O)CS.S=C1SC12CS2
Product: CN(CS)OC(=S)C1(S)CS1
Barrier: 24.2 kcal/mol
Reaction energy: -29.9 kcal/mol


Reactant: C=C1C(=O)C1(F)NC
Product: C=C=C([O-])/C(F)=[NH+]/C
Barrier: 15.3 kcal/mol
Reaction energy: -2.7 kcal/mol

Reactant: C=C1C(=O)C1(F)NC
Product: C=C1C(=O)/C1=N\C.F
Barrier: 46.2 kcal/mol
Reaction energy: 14.4 kcal/mol

Reactant: C=C1C(=O)C1(F)NC
Product: CN/C(F)=C1\[C]OC1
Barrier: 70.3 kcal/mol
Reaction energy: 18.9 kcal/mol